Lowest calculated barriers found (gas phase, no zero-point energy; closed-shell steps only; ±0.6 kcal/mol)

Start: C=CCCP(C)(C)=O
1. CP12(C)CCC1CO2; barrier 55.8 kcal/mol, ΔE = +45.8 kcal/mol
2. CP1(C)(O)CC=CC1; barrier 58.7 kcal/mol, ΔE = +34.1 kcal/mol
3. C=CCC=P(C)(C)O; barrier 58.7 kcal/mol, ΔE = +37.9 kcal/mol  ([1,3] hydrogen shift)
4. C=CCOP(=C)(C)C; barrier 73.6 kcal/mol, ΔE = +46.1 kcal/mol  ([3,3] sigmatropic shift)
5. C=P1(C)CCCCO1; barrier 76.2 kcal/mol, ΔE = +26.5 kcal/mol
6. C[PH]1(C)CCC=CO1; barrier 88.0 kcal/mol, ΔE = +43.0 kcal/mol
7. CC1CCP(C)(=O)C1; barrier 92.8 kcal/mol, ΔE = -16.8 kcal/mol